Addition, calculated reaction energy and barrier (gas phase, no zero-point energy; relative to separate molecules)

reaction energy, barrier in kJ/mol
BC.N#CCc1ccc(C#N)cc1 → CBC1C=C(CC#N)CC=C1C#N: -11 ± 4, 168 ± 4
C=CC=C.N#CCC1CCC1 → C/C=C\CC(C#N)C1CCC1: -91 ± 3, 208 ± 9
C#N.N#CCc1ccncc1 → N#CCC1=CCN=CC1C#N: 26 ± 3, 218 ± 3
N#CC[SiH3].Nc1ccccc1 → N=C1C=CC=CC1C(=N)C[SiH3]: 85 ± 3, 165 ± 3
C=COC.N#CCC1CO1 → CO[C@H](C)N=C=C[C@@H]1CO1: 14 ± 3, 159 ± 3
BO.N#CCOC(F)(F)F → BOC(=N)COC(F)(F)F: -37 ± 3, 218 ± 3